Calculated reactions, lowest barriers found (gas phase, electronic energies; products apart; closed-shell steps only; machine-learned potential)

Reactions of CNCC(=O)OC
  CN(C)CC(=O)O   energy change -6 ± 1 kcal/mol; barrier 66 ± 1 kcal/mol
  C=C(O)OC.C=N   energy change 39 ± 1 kcal/mol; barrier 74 ± 1 kcal/mol
  CN1CC1=O.CO   energy change 51 ± 1 kcal/mol; barrier 76 ± 1 kcal/mol  (loss of methanol)
  CNCOC.[C-]#[O+]   energy change 22 ± 1 kcal/mol; barrier 83 ± 1 kcal/mol  (loss of carbon monoxide)
  C=O.CNC[C]O   energy change 82 ± 1 kcal/mol; barrier 107 ± 1 kcal/mol  (loss of formaldehyde)
Reactions of N=C1CSCC1(N)S
  N=C1CSCC1([NH3+])[S-]   energy change 16 ± 1 kcal/mol; barrier 28 ± 1 kcal/mol  ([1,3] hydrogen shift)
  N=C1CSCC1=N.S   energy change 16 ± 1 kcal/mol; barrier 46 ± 1 kcal/mol  (loss of hydrogen sulfide)
  N[C@]12CSC[C@@]1(N)S2   energy change -1 ± 1 kcal/mol; barrier 51 ± 1 kcal/mol
  [CH2-][SH+]CC(=N)C(N)=S   energy change 49 ± 1 kcal/mol; barrier 64 ± 1 kcal/mol
  N=C1CSC=C1N.S   energy change 10 ± 1 kcal/mol; barrier 71 ± 1 kcal/mol  (loss of hydrogen sulfide)
  CSCC(=N)C(N)=S   energy change -5 ± 1 kcal/mol; barrier 71 ± 1 kcal/mol
  N=CCSCC(N)=S   energy change 2 ± 1 kcal/mol; barrier 74 ± 1 kcal/mol
Reactions of C=CCOC(N=N)PCO
  C=CC[OH+][CH-]PCO.N#N   energy change 23 ± 1 kcal/mol; barrier 36 ± 1 kcal/mol  (loss of nitrogen)
  OCPC1=NNCCCO1   energy change -25 ± 1 kcal/mol; barrier 44 ± 1 kcal/mol
  C=CCO/C=N\N.OC=P   energy change 7 ± 1 kcal/mol; barrier 48 ± 1 kcal/mol
  C=CCO.N=N/C=P\CO   energy change 17 ± 1 kcal/mol; barrier 56 ± 1 kcal/mol
  C=CCOC(N=N)P=C.O   energy change 11 ± 1 kcal/mol; barrier 59 ± 1 kcal/mol  (loss of water)
Reactions of N#CON1CON1O
  N#CO.[O-][N+]1=NCO1   energy change -36 ± 1 kcal/mol; barrier 14 ± 1 kcal/mol
  C=O.N#CO/N=N/O   energy change -35 ± 1 kcal/mol; barrier 28 ± 2 kcal/mol  (retro-[2+2] cycloaddition)